Loss of hydrogen cyanide, calculated (gas phase, no zero-point energy; products apart; closed-shell steps only; from a machine-learned potential)

barrier, reaction energy in kJ/mol
- C=NCCC(CO)CC(C)C → C#N.CCC(CO)CC(C)C: 343 ± 9, +3 ± 3
- C[C@@H](N)[C@@H](Br)CC=N → C#N.C[C@H](Br)[C@@H](C)N: 433 ± 9, +32 ± 2
- C#CN(CC(C)S)N=C → C#N.C=C=NCC(C)S: 133 ± 3, -114 ± 3
- C=C(F)C(C#N)(C=N)NC → C#N.CN/C(C#N)=C(/C)F: 179 ± 3, -4 ± 3
- C=CNN=C → C#N.CC=N: 158 ± 2, -71 ± 2
- CN[C@@H]1N=CO[C@H]1C → C#N.C/N=C/C(C)O: 233 ± 2, +90 ± 2
- C=C(F)C(C#N)(C=N)NC → C#N.C=C(F)C(=C=N)NC: 193 ± 3, +127 ± 3